Loss of hydrogen fluoride, calculated (gas phase, no zero-point energy; products apart; closed-shell steps only; ±0.6 kcal/mol)

(barrier, reaction energy; kcal/mol)
O[C@@H]1CC=C(F)[C@@H]1F | F.OC1C=CC(F)=C1 | 64.2 | 12.1
CO[C@@](C)(F)[C@H](C)N | CO/C(C)=C(/C)N.F | 56.1 | 18.7
FOC1CC=N1 | F.O=C1CC=N1 | 38.3 | -82.8
C#C[C@@H](C=C)[C@@](C)(O)F | C#CC(C=C)C(C)=O.F | 45.3 | 11.7
C/N=C/C[C@@H](F)[C@H](C)Cl | C/N=C/C/C=C(/C)Cl.F | 62.4 | 12.5
CCC(OCl)C(C)(C)F | C=C(C)C(CC)OCl.F | 59.4 | 14.7
COP(C)C(C)(O)F | COP(C)C(C)=O.F | 39.4 | 10.5
CC(=C=CS)C(C)F | C/C=C(\C)C#CS.F | 61.5 | 12.7